Calculated reactions, lowest barriers found (gas phase, electronic energies; products apart; closed-shell steps only)

From CC(O)OC(C)(C)C#CO

| product | barrier (kcal/mol) | reaction energy (kcal/mol) |
|---|---|---|
| CC(=O)O.CC(C)=C=CO | 38.8 ± 0.4 | -20.9 ± 0.4 |
| CC(C)(O)C#CO.CC=O | 45.6 ± 0.4 | 12.6 ± 0.4 |
| C=C(C)C#CO.CC(O)O | 64.7 ± 0.4 | 13.9 ± 0.4 |
| CC1OC(O)=CC(C)(C)O1 | 67.5 ± 0.5 | -44.9 ± 0.4 |


From C=CSS[C@H](C)[C@@H](C)C#CO

| product | barrier (kcal/mol) | reaction energy (kcal/mol) |
|---|---|---|
| C=CSS[C@H](C)[C@@H](C)C=C=O | 62.0 ± 0.8 | -29.2 ± 0.8 |
| C=CC(C)C#CO.C=CSS | 72.6 ± 0.8 | 27.6 ± 0.8 |
| C[C@@H](C#CO)[C@H]1CCCSS1 | 94.0 ± 0.8 | -19.0 ± 0.8 |
| C[C@H]1SSCC[C@]1(C)C#CO | 100.4 ± 0.9 | -19.5 ± 0.8 |


From C=C(O)CC(=C)C=O

| product | barrier (kcal/mol) | reaction energy (kcal/mol) |
|---|---|---|
| C=C1CC(=O)CC1O | 38.4 ± 0.3 | -12.3 ± 0.3 |
| C=C1CC(=C)C(O)O1 | 47.9 ± 0.3 | 1.1 ± 0.3 |
| C=C=COCC(=C)O | 72.6 ± 0.3 | 39.1 ± 0.3 |
| C=C1CC(C=O)CO1 | 76.1 ± 0.3 | -1.7 ± 0.3 |